Calculated relative energies of isomers, kcal/mol (gas phase, electronic energies; best shapes found; ±0.5 kcal/mol)

| isomer | energy |
|---|---|
| CS/C=C/C=C\N | 0.0 |
| CSC/C=C\C=N | 3.2 |
| CS[C@H]1C=C[C@H]1N | 14.5 |

---

| isomer | energy |
|---|---|
| C=CCC(=C)N | 0.0 |
| CC(=N)C1CC1 | 0.9 |
| C=C(N)C1CC1 | 6.2 |
| CCC1CC1=N | 18.0 |
| C[C@@]1(N)[C@H]2C[C@H]21 | 27.5 |
| [CH-]=C([NH3+])C1CC1 | 76.1 |
| [CH2-]C([NH3+])=C1CC1 | 77.3 |

---

| isomer | energy |
|---|---|
| C[C@@]1(F)O[C@H](O)C[C@H]1CBr | 0.0 |
| C[C@](O)(F)[C@H](CBr)CC=O | 7.5 |
| C[C@](O)(F)[C@H](Br)CCC=O | 8.2 |
| C[C@](O)(F)[C@@H](/C=C/O)CBr | 14.8 |

---

| isomer | energy |
|---|---|
| C/C(Br)=C\C(=O)C(C)C | 0.0 |
| CC(C)=C/C(O)=C(/C)Br | 10.2 |
| C/C(Br)=C1\OC1C(C)C | 32.6 |
| CC(C)C(O)C1=C(Br)C1 | 49.8 |